Calculated reaction energies (electronic energies, gas phase; products apart, ions in contact; closed-shell steps only)

reaction, reaction energy (kcal/mol)
O=C1C2=C1SC(=S)CN2>>O=C1C2=NCC([S-])[S+]=C12,+54.9 ± 2.1
O=C1C2=C1SC(=S)CN2>>OC1=C2SC(=S)CN=C12,+21.6 ± 0.6
CN(C)[C@@H](ON)[C@@](C)(N)CBr>>CN(C)[C@H]1O[NH2+]C[C@]1(C)N.[Br-],-4.5 ± 0.8
CN(C)[C@@H](ON)[C@@](C)(N)CBr>>CBr.CC(=N)C(ON)N(C)C,+16.9 ± 0.8
CC1(C)OC[Si]12COC2=S>>C=C(C)[Si]1(CO)COC1=S,-8.4 ± 0.7
CC1(C)OC[Si]12COC2=S>>CC1(C)OC[Si]1(C=O)C=S,+3.8 ± 0.7
C#C[C@@H]1O[C@@H](N)[C@@H](F)C1=C>>C=C1[C@H](F)[C@H](N)OC12C=C2,+10.5 ± 0.7
COC1(S)OCNC1(C)C>>COC(=S)C(C)(C)NCO,-1.3 ± 0.7
COC1(S)OCNC1(C)C>>CC1(C)NCOC1=S.CO,+7.1 ± 0.7
COC1(S)OCNC1(C)C>>CC1(C)NCOC1=O.CS,-10.3 ± 0.7
COC1(S)OCNC1(C)C>>C=C(C)C(S)(OC)OCN,+16.4 ± 0.7
C=C(O)/C(=C/N)CC>>CCC1=C(O)CC1N,+11.6 ± 0.6
C=C(O)/C(=C/N)CC>>CCC1(CN)CC1=O,+21.6 ± 0.6
C=C(O)/C(=C/N)CC>>CC[C@@H]1C(=O)C[C@@H]1N,-0.1 ± 0.6
C=C(O)/C(=C/N)CC>>C=C=O.CC/C=C\N,+22.0 ± 0.6
C=C(O)/C(=C/N)CC>>CC/C(C=N)=C(\C)O,-10.4 ± 0.6
C=C(O)/C(=C/N)CC>>C=C(O)C1(CN)CC1,+11.0 ± 0.6
C=C(O)/C(=C/N)CC>>CC.N=CC1=C(O)C1,+59.8 ± 0.6
C=Cc1cc(=O)so1>>C=CC(=O)/C=C1/OS1,+44.5 ± 0.6
C=Cc1cc(=O)so1>>O=C1SOC2=CCC12,+34.9 ± 0.6
C=Cc1cc(=O)so1>>C=C/C(C=C=O)=[O+]/[S-],+45.4 ± 0.6
C=Cc1cc(=O)so1>>C=CC1=C=C(O)SO1,+47.8 ± 0.6
C=Cc1cc(=O)so1>>C=C=C=CC(=O)SO,+40.5 ± 0.6
C=C(CCC)C(=O)C1(C)CC1>>C=C.C=C(C)C(=O)C1(C)CC1,+27.6 ± 0.4
C=C(CCC)C(=O)C1(C)CC1>>CC1(C(O)=C2CCCC2)CC1,-3.8 ± 0.4
C=C(CCC)C(=O)C1(C)CC1>>C#CCCC.CC1([C]O)CC1,+95.6 ± 0.4